Lowest calculated barriers found (electronic energies, gas phase; products apart; closed-shell steps only)

# C#C[C@H](CC)[C@H](CC)NCC
  C=C1[C@H](CC)[C@H](CC)N1CC   reaction energy -60 ± 3 kJ/mol   Ea = 301 ± 3 kJ/mol
  C#CC(/C=N/CC)CC.CC   reaction energy +67 ± 3 kJ/mol   Ea = 437 ± 3 kJ/mol  (loss of ethane)
# CCC1=NCC/C1=N\Cl
  CCC1=NCCC(Cl)=N1   reaction energy -80 ± 3 kJ/mol   Ea = 252 ± 3 kJ/mol
  C/C=C1\NCC\C1=N/Cl   reaction energy +34 ± 3 kJ/mol   Ea = 331 ± 3 kJ/mol  ([1,3] hydrogen shift)
  CCC1=C(NCl)CC=N1   reaction energy +54 ± 3 kJ/mol   Ea = 396 ± 3 kJ/mol  ([1,5] hydrogen shift)
  C/C=N\C(=C=NCl)CC   reaction energy +157 ± 3 kJ/mol   Ea = 435 ± 3 kJ/mol
# O/N=C1/CC(O)NO1
  NO/C(CC=O)=N\O   reaction energy +41 ± 2 kJ/mol   Ea = 187 ± 2 kJ/mol
  O.O/N=C1/CC=NO1   reaction energy +15 ± 2 kJ/mol   Ea = 241 ± 2 kJ/mol  (loss of water)
  [O-]C1C/C(=[NH+]/O)ON1   reaction energy +188 ± 2 kJ/mol   Ea = 262 ± 2 kJ/mol  ([1,5] hydrogen shift)
# CP[C@H]1O[C@H]2CN21
  CP/C=N\CC=O   reaction energy -147 ± 2 kJ/mol   Ea = 86 ± 2 kJ/mol
  C1=NC1.CPC=O   reaction energy +29 ± 2 kJ/mol   Ea = 224 ± 2 kJ/mol  (retro-[2+2] cycloaddition)
  C/P=C\OC1CN1   reaction energy -51 ± 2 kJ/mol   Ea = 270 ± 2 kJ/mol
# COCSP
  C=S.COP   reaction energy +98 ± 2 kJ/mol   Ea = 198 ± 2 kJ/mol
  COC.P=S   reaction energy +78 ± 1 kJ/mol   Ea = 222 ± 1 kJ/mol
  C=O.CSP   reaction energy +41 ± 2 kJ/mol   Ea = 325 ± 1 kJ/mol  (loss of formaldehyde)
  C.O=CSP   reaction energy -27 ± 2 kJ/mol   Ea = 374 ± 9 kJ/mol  (loss of methane)
# S[C@H]1O[C@@H]2CN12
  O=CC/N=C/S   reaction energy -156 ± 2 kJ/mol   Ea = 89 ± 2 kJ/mol
  C1=NC1.O=CS   reaction energy +11 ± 2 kJ/mol   Ea = 196 ± 2 kJ/mol  (retro-[2+2] cycloaddition)
# C/N=C(/S)C(C)O
  CNC(=S)C(C)O   reaction energy -77 ± 2 kJ/mol   Ea = 109 ± 2 kJ/mol  ([1,3] hydrogen shift)
# C/C=C/C(N)(N)NC(C)=O
  C/C=C/C(N)([NH3+])/N=C(/C)[O-]   reaction energy +138 ± 3 kJ/mol   Ea = 177 ± 3 kJ/mol  ([1,3] hydrogen shift)
  C/C=C/C(=N)NC(C)=O.N   reaction energy +32 ± 3 kJ/mol   Ea = 216 ± 3 kJ/mol  (loss of ammonia)
  C=C1NC(N)(N)C(CC)O1   reaction energy +42 ± 3 kJ/mol   Ea = 262 ± 3 kJ/mol
  C=C(O)NC(N)(N)/C=C/C   reaction energy +110 ± 3 kJ/mol   Ea = 302 ± 3 kJ/mol  ([1,3] hydrogen shift)
  CC1=NC(N)(N)CC(C)O1   reaction energy -9 ± 3 kJ/mol   Ea = 306 ± 3 kJ/mol